Computed activation energies (gas phase, electronic energies; relative to separate molecules; from a machine-learned potential)

From C=CC#COO.FC/C=N/C=S

| product | barrier (eV) | kind |
|---|---|---|
| OOC1=C=CCN(C=S)C1CF | 0.86 ± 0.04 | [4+2] cycloaddition |

* * *

From C=CN(O)C(C)(O)C(=O)CF

| product | barrier (eV) | kind |
|---|---|---|
| C/C=N/O.CC(=O)C(=O)CF | 1.60 ± 0.03 |  |
| C/C(O)=C(/CF)OC/C=N/O | 1.81 ± 0.03 | [3,3] sigmatropic shift |
| C/C=N\O.CC(=O)C(=O)CF | 1.88 ± 0.03 |  |
| C=C/N=C(\C)O.O=C(O)CF | 2.37 ± 0.09 |  |
| C/C(O)=C(/O)CF.C=C=NO | 2.73 ± 0.03 |  |
| C=C=NC(C)(O)C(=O)CF.O | 3.35 ± 0.03 | loss of water |

* * *

From CC(=O)[C@@H](C)[C@@](C)(CO)SBr

| product | barrier (eV) | kind |
|---|---|---|
| C[C@H]1[C@](C)(SBr)CO[C@@]1(C)O | 1.73 ± 0.03 |  |
| C[C@@H]1[C@@](C)(O)OC[C@@]1(C)SBr | 1.82 ± 0.03 |  |
| C=C(O)[C@@H](C)[C@@](C)(CO)SBr | 3.23 ± 0.03 | [1,3] hydrogen shift |
| C.C[C@@H]1C(=O)OC[C@@]1(C)SBr | 3.24 ± 0.03 | loss of methane |
| C/C(O)=C(\C)C(C)(CO)SBr | 3.25 ± 0.03 | [1,3] hydrogen shift |
| CC(=O)/C(C)=C(\C)SBr.CO | 3.54 ± 0.09 | loss of methanol |
| C=C=O.CCC(C)(CO)SBr | 4.21 ± 0.03 | loss of ketene |

* * *

From FC1=CC=[PH]=N1

| product | barrier (eV) | kind |
|---|---|---|
| FC1=CCP=N1 | 0.91 ± 0.02 | [1,2] hydrogen shift |
| Fc1ccp[nH]1 | 1.39 ± 0.02 | [1,2] hydrogen shift |

* * *

From C=COCC(=C)CC=O

| product | barrier (eV) | kind |
|---|---|---|
| C=C(CC=O)CCC=O | 1.42 ± 0.02 | [3,3] sigmatropic shift |
| C=C([CH-]/[O+]=C\C)CC=O | 2.52 ± 0.02 | [1,4] hydrogen shift |
| C=COC=C1CC(O)C1 | 2.66 ± 0.02 |  |
| C=COCC1=CCOC1 | 3.18 ± 0.09 |  |
| C=CO/C=C1\CCOC1 | 3.29 ± 0.09 |  |

* * *

From CC=C=C(F)OC(C)C

| product | barrier (eV) | kind |
|---|---|---|
| C/C=C/C(=O)F.C=CC | 1.43 ± 0.03 | loss of propene |
| CC(C)=O.CCC#CF | 2.31 ± 0.03 | loss of acetone |